Isomers by computed energy, eV (gas phase, electronic energies; best shapes found; ±0.02 eV)

CC(=O)CSC(C)(O)F < C[C@]1(F)O[C@H](CO)CS1 < CC(O)(F)SCCC=O < CC(O)(F)S/C=C/CO < C[C@@](O)(F)SC[C@H]1CO1
0.00, 0.33, 0.51, 0.90, 1.19

O=C1O[C@@H]2CS[C@H]1C2 < CC1=CSCC(=O)O1 < C=C1CSCC(=O)O1 < CC(=O)CSC=C=O < C=C(C)OC(=O)C=S < C/C(O)=C\SC=C=O < C=C(O)CSC=C=O
0.00, 0.46, 0.74, 1.30, 1.48, 1.71, 1.86